Retro-[2+2] cycloaddition, calculated (gas phase, electronic energies; closed-shell steps only)

barrier in eV
O=C1NC(=O)N1C(=S)Cl → N=C=O.O=C=NC(=S)Cl: 1.30 ± 0.03
CC1(ON)OCN1N → C/C(=N\N)ON.C=O: 1.61 ± 0.02
C=C/C=C1\NC(=C)O1 → C=C=N.C=CC=C=O: 1.75 ± 0.02
N[C@@H]1NC(F)(F)[C@@H]1S → FC(F)=CS.N=CN: 2.52 ± 0.02
C[C@@H]1CC[C@]12CCN2 → C=C1CCC1C.C=N: 2.56 ± 0.09
CS[C@@](N)(O)[C@]1(CN)CCO1 → C=C(CN)C(N)(O)SC.C=O: 3.04 ± 0.03